Computed reactions and their energies (gas phase, electronic energies; reactants and products apart; machine-learned potential, ±0.8 kcal/mol)

CC(=O)CC(=O)OC(C)=O.P
* CC(=O)OC(=O)CC(C)(O)P, ΔE = -9.6 kcal/mol  (addition)
* CC(=O)CC(=O)P.CC(=O)O, ΔE = -0.7 kcal/mol
* CC(=O)OC(=O)CC(C)OP, ΔE = -15.2 kcal/mol  (addition)
* CC(=O)CC=O.CC(=O)OP, ΔE = +1.5 kcal/mol
* CC(=O)CC(=O)OC(C)OP, ΔE = -11.7 kcal/mol  (addition)
C=P.FCc1ccc(F)cc1
* FCC1=C[C@H]2PC[C@@H]1C=C2F, ΔE = -8.3 kcal/mol  ([4+2] cycloaddition)
* FCC1=C[C@H]2CP[C@@H]1C=C2F, ΔE = -7.7 kcal/mol  ([4+2] cycloaddition)
* CPC1C=C(F)C=C/C1=C/F, ΔE = -2.2 kcal/mol  (addition)
* F/C=C1\C=CC(F)=CC1CP, ΔE = +4.1 kcal/mol  (addition)
* C=PC1CC(F)=CC=C1CF, ΔE = +3.5 kcal/mol  (addition)